Calculated relative energies of isomers, kJ/mol (gas phase, electronic energies; best shapes found; machine-learned potential)

CCN(C#N)CBr  0
N=C1CCN1CBr  13 ± 2
CCN=C=NCBr  24 ± 2

CO/C(CB(O)O)=N\CC(N)=O  0
CO/C(CB(O)O)=N\CC(=N)O  56 ± 4
CO/C(CB(O)O)=N\C=C(/N)O  62 ± 4
CO/C(CB(O)O)=N\C=C(/[NH3+])[O-]  135 ± 4

CNN1CNC(=S)C1C(=O)F  0
CNN1CN=C(S)C1C(=O)F  34 ± 3
CNN(/C=C(\O)F)CN=C=S  103 ± 3

CN(C)C(=O)CS(C)(=O)=O  0
C/N=C(\CS(C)(=O)=O)OC  79 ± 3
C/N=C(\C=S(C)(=O)O)OC  238 ± 3
C=S(=O)(O)C/C(=N\C)OC  278 ± 3

C/C=N/C(C)/C=C/N  0
C/C=C/C(N)CC=N  9 ± 2
C=CNC(C)/C=C/N  24 ± 2

CO/C(COC(F)(F)F)=N\CS(C)=O  0
[CH2-][S+]1CNC(COC(F)(F)F)(OC)O1  69 ± 4
CO[S+](C)C/N=C(\[O-])COC(F)(F)F  72 ± 4

CO/C(C)=N/CC(N)=O  0
CO/C(C)=N/CC(=N)O  51 ± 3
CO[C@]1(C)N=C[C@H](N)O1  73 ± 3
CO/C(C)=N/C=C(\[NH3+])[O-]  159 ± 3
CO/C(C)=[NH+]/CC(=N)[O-]  227 ± 3

NCC(=O)COC=O  0
N[C@H]1C(=O)CO[C@@H]1O  18 ± 2
N/C(=C\O)C(=O)CO  22 ± 2
N/C=C(/O)COC=O  32 ± 2
NC(C=O)C(=O)CO  36 ± 2
N[C@H]1C(O)=CO[C@@H]1O  66 ± 2
N[C@@H]1[C@@H]2OC[C@@]1(O)O2  120 ± 2

CCC1C[NH2+][BH-](O)C1  0
BOCC(CC)CN  121 ± 2
CC[C@H](CN)[C@@H]1[BH2-][OH+]1  244 ± 2

C/N=C1\OC(C)C1=S  0
CCOC1=NCC1=S  21 ± 2
C=NC(=C=S)OCC  83 ± 2
C=NC(=C\[S-])/[O+]=C/C  154 ± 9